Lowest calculated barriers found (gas phase, electronic energies; reactants and products apart; closed-shell steps only)

From C=C(CF)ON.[SiH3][C@@H]1[C@H]2C[C@@H]12
* NO[C@@H](CF)C[SiH2][C@H]1[C@@H]2C[C@@H]21, barrier 56 ± 1 kcal/mol, ΔE -31 ± 1 kcal/mol

* * *

From NCNC(=O)CO[N+](=O)[O-]
* NCNC(=O)C=O.O=NO, barrier 43 ± 1 kcal/mol, ΔE -19 ± 1 kcal/mol
* NC/N=C(\O)CO[N+](=O)[O-], barrier 46 ± 1 kcal/mol, ΔE 13 ± 1 kcal/mol
* O=C(CO)NCN[N+](=O)[O-], barrier 57 ± 1 kcal/mol, ΔE -15 ± 1 kcal/mol
* NCN(C(=O)CO)[N+](=O)[O-], barrier 61 ± 1 kcal/mol, ΔE -4 ± 1 kcal/mol
* C=O.NCN=C=O.O=NO, barrier 88 ± 2 kcal/mol, ΔE 5 ± 1 kcal/mol

* * *

From CNC(=O)CO
* C/N=C(/O)CO, barrier 48 ± 1 kcal/mol, ΔE 17 ± 1 kcal/mol
* CNC1(O)CO1, barrier 49 ± 1 kcal/mol, ΔE 35 ± 1 kcal/mol
* C=O.CN.[C-]#[O+], barrier 61 ± 1 kcal/mol, ΔE 40 ± 1 kcal/mol
* CN/C(O)=C\O, barrier 68 ± 1 kcal/mol, ΔE 29 ± 1 kcal/mol
* COC(=N)CO, barrier 75 ± 1 kcal/mol, ΔE 18 ± 1 kcal/mol
* C[NH2+]/C([O-])=C/O, barrier 76 ± 1 kcal/mol, ΔE 46 ± 1 kcal/mol
* CN=C=O.CO, barrier 89 ± 1 kcal/mol, ΔE 22 ± 1 kcal/mol
* CNC(=O)C=O.[H][H], barrier 93 ± 1 kcal/mol, ΔE 28 ± 1 kcal/mol

* * *

From C[C@@H]1C(=O)[C@@H]1Br
* C/C=C\C(=O)Br, barrier 23 ± 1 kcal/mol, ΔE -33 ± 1 kcal/mol

* * *

From NC1NC(=O)NC1=O
* [NH3+]C1N=C([O-])NC1=O, barrier 50 ± 1 kcal/mol, ΔE 36 ± 1 kcal/mol
* NC1NC(O)=NC1=O, barrier 54 ± 1 kcal/mol, ΔE 18 ± 1 kcal/mol
* NC1NC(=O)N=C1O, barrier 58 ± 1 kcal/mol, ΔE 17 ± 1 kcal/mol
* NC1N=C(O)NC1=O, barrier 58 ± 1 kcal/mol, ΔE 18 ± 1 kcal/mol
* N=CC(=O)NC(N)=O, barrier 59 ± 1 kcal/mol, ΔE 18 ± 1 kcal/mol
* Nc1[nH]c(=O)[nH]c1O, barrier 82 ± 1 kcal/mol, ΔE 22 ± 1 kcal/mol
* NC(N)C(=O)N=C=O, barrier 90 ± 1 kcal/mol, ΔE 25 ± 1 kcal/mol

* * *

From CC(O)(F)CS
* CC(=O)CS.F, barrier 44 ± 1 kcal/mol, ΔE 13 ± 1 kcal/mol
* C/C(O)=C/S.F, barrier 52 ± 1 kcal/mol, ΔE 18 ± 1 kcal/mol
* C=C(O)CS.F, barrier 58 ± 1 kcal/mol, ΔE 23 ± 1 kcal/mol
* C/C(F)=C/S.O, barrier 78 ± 1 kcal/mol, ΔE 24 ± 1 kcal/mol
* C=C(F)CS.O, barrier 80 ± 1 kcal/mol, ΔE 28 ± 1 kcal/mol
* CC(=O)F.CS, barrier 89 ± 1 kcal/mol, ΔE 9 ± 1 kcal/mol